Calculated reactions, lowest barriers found (gas phase, electronic energies; reactants and products apart)

From C[C@@H]1CS[O+]([BH2-][C@H](C)[C@H](N)O)C1
- C[C@H](CS)COB[C@H](C)[C@H](N)O: barrier 33.5 ± 0.8 kcal/mol   reaction energy -54.3 ± 0.8 kcal/mol
From C[C@@H]1O[C@@H](F)[C@@H]1C#N
- C/C=C\C#N.O=CF: barrier 51.9 ± 0.6 kcal/mol   reaction energy -2.7 ± 0.6 kcal/mol  (retro-[2+2] cycloaddition)
- CC1OC=C1C#N.F: barrier 58.4 ± 0.6 kcal/mol   reaction energy 21.1 ± 0.6 kcal/mol  (loss of hydrogen fluoride)
- C=COC(F)C=C=N: barrier 58.7 ± 0.6 kcal/mol   reaction energy 28.0 ± 0.6 kcal/mol
- CC=O.N#C/C=C/F: barrier 59.5 ± 0.6 kcal/mol   reaction energy 14.7 ± 0.6 kcal/mol  (retro-[2+2] cycloaddition)
- C/C=C(\C#N)C(O)F: barrier 84.2 ± 0.6 kcal/mol   reaction energy -9.1 ± 0.6 kcal/mol
From C#CCC(O)O.Cc1oc(=S)osoc1Br
- CC1=C(Br)OSOC(S)(C=C=CC(O)O)O1: barrier 28.8 ± 1.1 kcal/mol   reaction energy -19.2 ± 1.1 kcal/mol  (addition)
- C=C(CC(O)O)C1(Br)OSOC(=S)OC1=C: barrier 35.5 ± 1.1 kcal/mol   reaction energy -37.6 ± 1.1 kcal/mol  (addition)
- C[C@@H]1OC(=S)OSO[C@@]1(Br)C=C=CC(O)O: barrier 39.1 ± 1.1 kcal/mol   reaction energy -32.6 ± 1.1 kcal/mol  (addition)
- C#CC[C@@H](O)O[C@@]1(C)OC(=S)OSO[C@@H]1Br: barrier 51.9 ± 1.1 kcal/mol   reaction energy -26.2 ± 1.1 kcal/mol  (addition)